Isomers by computed energy, kcal/mol (gas phase, no zero-point energy; best shapes found; machine-learned potential, ±0.6 kcal/mol)

C=CC(C)(C)N[C@H]1C[C@@H]1N < C[C@H]1C(C)(C)N[C@]12C[C@@H]2N < C[C@H](C1=C[C@@H]1N)C(C)(C)N < C[C@H]1C(C)(C)[NH2+][C@]12C[C-]2N
0.0, 0.3, 12.2, 60.6

O=C(Cl)CCCBr < ClC1(Br)CCCO1 < OCC/C=C(\Cl)Br
0.0, 13.2, 28.4

C#C/C(=N/N)C(=C)C < C#CC(N=N)=C(C)C < C=C=C(N=N)C(=C)C
0.0, 0.5, 4.4

CO[C@H]1C[C@H](O)C=NN1 < CO[C@H]1C[C@@H]2O[C@@H]2NN1 < CO[C@H]1[CH-][C@H](O)C=N[NH2+]1
0.0, 17.6, 64.7

C=C(CC=O)CSC#N < C=C1C=C/C(=N\O)SC1 < C=C1CSC2=NOC2C1 < C=C1CC=C(N=O)SC1 < C=C1CC2ON(C1)C2=S
0.0, 22.9, 43.9, 45.4, 52.1

O=CO/C=C\C1CCCC=N1 < O[C@H]1OC=C[C@@]12CCCC=N2 < O=CC1(/C=C\O)CCCC=N1
0.0, 0.8, 1.9